Isomers, calculated energies in eV (electronic energies, gas phase; best shapes found; ±0.02 eV)

| isomer | energy |
|---|---|
| C=C(C)C(=N)SCOC | 0.00 |
| C=C(C)[C@@]1(N)S[C@H]1OC | 0.01 |
| C=C(C)C(=N)C(S)OC | 0.05 |

| isomer | energy |
|---|---|
| CC1(Cl)CC(=O)CO1 | 0.00 |
| CC(=O)CC(=O)CCl | 0.06 |
| CC1(Cl)C=C(O)CO1 | 0.47 |
| CC1(Cl)CC(O)=CO1 | 0.63 |
| C=C(Cl)CC(=O)CO | 0.70 |

| isomer | energy |
|---|---|
| CCOCC=N | 0.00 |
| CCO/C=C/N | 0.09 |
| NCC1CCO1 | 0.22 |

| isomer | energy |
|---|---|
| O=C(O)/C=C1/CC=CC(=O)O1 | 0.00 |
| O=C1/C=C(/O)OC(=O)/C=C\C1 | 0.79 |
| O=C=C[C@@H]1CC(=O)[C@@H]1C(=O)O | 0.99 |
| O=C1C=C2CCC(O1)C(=O)O2 | 1.49 |
| O=C1O[C@@]23C=C(O)O[C@@H]1[C@H]2C3 | 2.42 |

| isomer | energy |
|---|---|
| CC1CC(=O)CCC1(C)C | 0.00 |
| CC1C=C(O)CCC1(C)C | 0.39 |
| CCC(C)(C)C(C)C=C=O | 1.15 |
| C=C(C)CC/C(O)=C\CC | 1.37 |

| isomer | energy |
|---|---|
| CP1CCC(CCl)O1 | 0.00 |
| C[C@@H](Cl)[C@H]1CCP1O | 0.28 |
| C=C(Cl)CCP(C)O | 0.38 |
| CP(O)CC/C=C\Cl | 0.46 |